Calculated barriers (gas phase, electronic energies; relative to separate molecules; closed-shell steps only; machine-learned potential)

# CNNP(C)N.S=CC1C=CC1
- CN(NP(C)N)[C@H]1C[C@@H](C=S)C1: activation energy 47.0 ± 0.8 kcal/mol
- CN(NP(C)N)[C@H]1C[C@H](C=S)C1: activation energy 73.7 ± 0.8 kcal/mol

# CCN1C=C(Cl)CC1C
- C=C.C[C@@H]1C[C@H](Cl)C=N1: activation energy 58.2 ± 0.7 kcal/mol
- CC/N=C/[C@@]1(Cl)C[C@@H]1C: activation energy 67.1 ± 2.1 kcal/mol
- CCN1[C@@H](C)C=C[C@@H]1Cl: activation energy 82.8 ± 2.1 kcal/mol
- C=C(Cl)/C=N\C(C)CC: activation energy 107.1 ± 2.2 kcal/mol

# OCC[C@@]1(Cl)C=CC=N[C@@H]1Cl
- OCC[C@]1(Cl)C=NC=C[C@H]1Cl: activation energy 33.9 ± 0.8 kcal/mol
- OCCC1(Cl)CC=CN=C1Cl: activation energy 41.1 ± 0.8 kcal/mol
- Cl.OC/C=C1/C=CC=NC1Cl: activation energy 54.1 ± 0.8 kcal/mol
- OCC[C@]1(Cl)C(Cl)=N[C@@H]2C[C@@H]21: activation energy 72.5 ± 0.8 kcal/mol
- C=O.C[C@@]1(Cl)C=CC=N[C@@H]1Cl: activation energy 96.5 ± 0.8 kcal/mol

# C=C(F)c1nc(=S)oo1.Oc1ns[nH]os1
- CC(F)(c1nc(=S)oo1)n1s[nH]osc1=O: activation energy 35.2 ± 1.2 kcal/mol
- C=C(F)C1=NC(S)(n2osc(O)ns2)OO1: activation energy 38.6 ± 1.1 kcal/mol

# C=C(NC)/C(CO)=N/N
- C=C(N=N)C(=C)NC.O: activation energy 49.0 ± 0.6 kcal/mol
- C/N=C(C)\C(CO)=N\N: activation energy 66.3 ± 0.6 kcal/mol
- CNC1COC/C1=N\N: activation energy 91.7 ± 0.6 kcal/mol

# P[C@@H]1C[C@@H]1Cl
- P/C=C\CCl: activation energy 53.4 ± 2.0 kcal/mol
- C=CC(P)Cl: activation energy 53.8 ± 2.0 kcal/mol
- CC(Cl)C=P: activation energy 63.1 ± 2.0 kcal/mol
- C=C(P)CCl: activation energy 70.7 ± 2.0 kcal/mol
- C1[C@@H]2P[C@H]12.Cl: activation energy 74.5 ± 0.3 kcal/mol
- C1=CC1.PCl: activation energy 76.9 ± 0.4 kcal/mol
- Cl.PC1C=C1: activation energy 80.6 ± 0.3 kcal/mol
- PC1(Cl)CC1: activation energy 91.2 ± 0.4 kcal/mol

# CCC(CN)C(O)=S
- CCC(CN)C(=O)S: activation energy 28.8 ± 0.6 kcal/mol
- C=N.CC/C=C(/O)S: activation energy 43.1 ± 0.6 kcal/mol
- CC[C@@H]1CN[C@]1(O)S: activation energy 43.1 ± 0.6 kcal/mol
- CC/C(CN)=C(\O)S: activation energy 52.1 ± 0.6 kcal/mol
- CCC1CNC1=S.O: activation energy 59.1 ± 0.6 kcal/mol
- C=C.NC/C=C(/O)S: activation energy 65.1 ± 0.6 kcal/mol
- CCCCN.O=C=S: activation energy 80.7 ± 0.6 kcal/mol

# C=C1NCS1.O=C(F)C1CC1
- OC(F)(CC1=NCS1)C1CC1: activation energy 14.4 ± 0.8 kcal/mol
- C=C1SCN1C(O)(F)C1CC1: activation energy 35.6 ± 0.8 kcal/mol
- O/C(F)=C/CCCC1=NCS1: activation energy 52.9 ± 0.8 kcal/mol
- C=C1SCN1[C@@]1(F)O[C@@H]1CC: activation energy 62.8 ± 0.8 kcal/mol
- FC(OCC1NCS1)=C1CC1: activation energy 69.3 ± 0.8 kcal/mol